Substitution at carbon, calculated reaction energy and barrier (gas phase, electronic energies; relative to the pair in contact; products in contact; closed-shell steps only; machine-learned potential)

(reaction energy, barrier; eV)
COCCN.[Br-]>>CBr.NCC[O-]  2.05 ± 0.02  2.12 ± 0.02
C=[N+]([O-])[O-].CC(C)(C)CF>>C=[N+]([O-])OCC(C)(C)C.[F-]  0.32 ± 0.03  1.58 ± 0.03
COCCN.[Br-]>>C[O-].NCCBr  1.96 ± 0.02  2.27 ± 0.02
C=C(C)/C=C/C=O.[Br-]>>C=C=C/C=C/[O-].CBr  2.56 ± 0.03  4.25 ± 0.02
N#CC/C=C/C=O.[Cl-]>>O=C/C=C/CCl.[C-]#N  1.78 ± 0.02  2.39 ± 0.02
C=C[O-].CS(=O)(=O)CN>>C=COC.NCS(=O)[O-]  0.13 ± 0.03  2.73 ± 0.03
C=C(C)/C=C/C=O.[Cl-]>>C=C=C/C=C/[O-].CCl  2.27 ± 0.02  4.29 ± 0.02
NCC(N)=O.[N-]=[N+]=[N-]>>N[C-]=O.[N-]=[N+]=NCN  2.82 ± 0.03  3.68 ± 0.03
CO/C=C/C=O.[OH-]>>CO.O=C/C=C/[O-]  -1.37 ± 0.01  0.59 ± 0.01
CS(=O)CN.C[O-]>>COC.NCS[O-]  -0.32 ± 0.02  2.20 ± 0.02
N#C/C=C\C=O.[Cl-]>>O=C/C=C\Cl.[C-]#N  1.62 ± 0.02  2.13 ± 0.02
CC(=O)OCN.[F-]>>CC(=O)[O-].NCF  -0.51 ± 0.02  0.90 ± 0.02
O=C/C=C\Br.[Cl-]>>O=C/C=C\Cl.[Br-]  -0.31 ± 0.02  0.77 ± 0.02
CP(C)/C=C/C=O.[C-]#N>>C/P=C/C=C/[O-].CC#N  -0.67 ± 0.03  2.77 ± 0.03
O=C/C=C/OC(F)(F)F.[Cl-]>>FC(F)(F)Cl.O=C/C=C/[O-]  0.79 ± 0.03  2.22 ± 0.03
O=C/C=C/OC(F)(F)F.[Br-]>>FC(F)(F)Br.O=C/C=C/[O-]  1.45 ± 0.03  3.16 ± 0.03
NCCCO.[Cl-]>>NCCCCl.[OH-]  1.95 ± 0.02  3.59 ± 0.02
COC/C=C\C=O.[C-]#N>>CC#N.O=C/C=C\C[O-]  -0.14 ± 0.03  1.53 ± 0.03
C/C=C/C=O.[Cl-]>>CCl.[CH-]=CC=O  2.44 ± 0.02  4.10 ± 0.02
NCC(F)F.[Cl-]>>NCC(F)Cl.[F-]  1.56 ± 0.02  2.02 ± 0.02
NCOc1ccccc1.[F-]>>Fc1ccccc1.NC[O-]  0.98 ± 0.03  1.49 ± 0.03
C=[N+]([O-])[O-].N#C/C=C/Br>>N#C/C=C/C[N+](=O)[O-].[Br-]  -2.13 ± 0.04  0.25 ± 0.03
C=[O+]C.O=C/C=C/OC(F)(F)F>>C=O.C[O+](/C=C/C=O)C(F)(F)F  0.82 ± 0.04  2.30 ± 0.04
C=[N+]([O-])[O-].CC(C)(C)CF>>CC(C)(C)CC[N+](=O)[O-].[F-]  -0.31 ± 0.03  1.53 ± 0.03
CC#[O+].O=C/C=C/[N+](=O)[O-]>>CO[N+](=O)/C=C/C=O.[C-]#[O+]  0.49 ± 0.03  2.83 ± 0.03